Calculated reactions and barriers (gas phase, electronic energies; reactants and products apart; closed-shell steps only; from a machine-learned potential)

C[P:3](C(Cl)=[CH2:4])[CH:2]=[CH2:1]>>C/[P:3]=C(\Cl)[CH3:4].[CH:1]#[CH:2]
broken C1–H5, C2–P3; formed C4–H5
energy change 39.2 ± 0.5 kcal/mol; Ea = 62.4 ± 0.5 kcal/mol

C=[CH:1][P:2](C)[C:3](=C)[Cl:4]>>C=[CH:1][C:3](=C)[P:2](C)[Cl:4]
broken C1–P2, C3–Cl4; formed C1–C3, P2–Cl4
energy change -19.2 ± 0.5 kcal/mol; Ea = 63.3 ± 0.5 kcal/mol

C=CP(C)[C:1](=[CH2:2])[Cl:3]>>C=CP(C)[C:1]#[CH:2].[ClH:3]
broken C1–Cl3, C2–H4; formed Cl3–H4
energy change 28.6 ± 0.5 kcal/mol; Ea = 68.1 ± 0.5 kcal/mol

C[P:2](C=[CH2:1])[C:3](Cl)=[CH2:4]>>C/[P:2]=C/[CH3:1].Cl[C:3]#[CH:4]
broken P2–C3, C4–H5; formed C1–H5
energy change 48.6 ± 0.5 kcal/mol; Ea = 72.2 ± 0.5 kcal/mol

C[P:2](C=[CH2:1])[C:3](Cl)=[CH2:4]>>C/[P:2]=C\[CH3:1].Cl[C:3]#[CH:4]
broken P2–C3, C4–H5; formed C1–H5
energy change 49.2 ± 0.5 kcal/mol; Ea = 74.2 ± 0.5 kcal/mol

CP(C(Cl)=[CH2:3])[CH:2]=[CH2:1]>>CP1C(Cl)=[CH:3][CH2:1][CH2:2]1
broken C3–H4; formed C1–C3, C2–H4
energy change -20.1 ± 0.5 kcal/mol; Ea = 98.5 ± 0.5 kcal/mol

---

CC(=O)C(=C=NN)CC(=[CH2:1])[SH:2]>>CC(=O)C(=C=NN)CC([CH3:1])=[S:2]
broken S2–H3; formed C1–H3
energy change -5.1 ± 0.8 kcal/mol; Ea = 60.9 ± 0.8 kcal/mol

---

CCC1C[N:4]=[CH:3]1.F/C([SH:1])=[C:2]1\CN1>>CC[C@@H]1C[NH:4][C@@H:3]1[C@:2]1(C(F)=[S:1])CN1
broken S1–H5; formed C2–C3, H5–N4
energy change -47.1 ± 0.8 kcal/mol; Ea = -1.1 ± 0.8 kcal/mol

CCC1C[N:4]=[CH:3]1.F/C([SH:1])=[C:2]1\CN1>>CC[C@@H]1C[NH:4][C@H:3]1[C@@:2]1(C(F)=[S:1])CN1
broken S1–H5; formed C2–C3, H5–N4
energy change -48.0 ± 0.8 kcal/mol; Ea = 0.1 ± 0.8 kcal/mol

CCC1C[N:4]=[CH:3]1.F/C([SH:1])=[C:2]1\CN1>>CCC1C[N:4]([C:2]2(C(F)=[S:1])CN2)[CH2:3]1
broken S1–H5; formed C2–N4, H5–C3
energy change -43.8 ± 0.8 kcal/mol; Ea = 18.9 ± 0.9 kcal/mol

---

N#COC1CO1.O[CH:1]1BCN=[N:2]1>>N#COC1CO1.O[C:1]1=[BH-]CN=[NH+:2]1
broken C1–H3; formed N2–H3
energy change -7.7 ± 0.9 kcal/mol; Ea = 41.0 ± 0.8 kcal/mol

---

C[C:3](C)(C#[C:4]O)[O:2][CH3:1]>>C[C:3](C)=C=[CH:4]O.[CH2:1]=[O:2]
broken C1–H5, O2–C3; formed C4–H5
energy change 1.8 ± 0.4 kcal/mol; Ea = 44.0 ± 0.3 kcal/mol

C[O:1][C:2](C)(C)C#C[OH:3]>>C[C:2](C)=C=C=[O:3].C[OH:1]
broken O1–C2, O3–H4; formed O1–H4
energy change -3.3 ± 0.4 kcal/mol; Ea = 46.1 ± 0.4 kcal/mol

CO[C:1](C)(C#[C:3]O)[CH3:2]>>CO[C:1](C)=C=[C:3](O)[CH3:2]
broken C1–C2; formed C2–C3
energy change -17.1 ± 0.3 kcal/mol; Ea = 79.3 ± 2.0 kcal/mol

COC(C)([CH3:1])[C:2]#[C:3]O>>COC1(C)[CH2:1]/[C:2]1=[CH:3]\O
broken C1–H4; formed C1–C2, C3–H4
energy change -4.4 ± 0.3 kcal/mol; Ea = 91.9 ± 0.3 kcal/mol

CC(C)([O:2][CH3:1])[C:3]#[C:4]O>>CC1(C)[O:2]/[C:3]1=[C:4](/O)[CH3:1]
broken C1–O2; formed C1–C4, O2–C3
energy change -16.7 ± 0.3 kcal/mol; Ea = 97.8 ± 2.0 kcal/mol

---

CN(P)[CH:1]([OH:2])[C:3](=O)[S:4]CF>>CN(P)[CH:1]=[O:2].FC[SH:4].[O+]#[C-:3]
broken C1–C3, O2–H5, C3–S4; formed S4–H5
energy change 7.3 ± 0.7 kcal/mol; Ea = 41.0 ± 0.7 kcal/mol

C[N:1](P)[CH:2](C(=O)SCF)[OH:3]>>C[NH:1]P.O=C(SCF)[CH:2]=[O:3]
broken N1–C2, O3–H4; formed N1–H4
energy change 18.8 ± 0.7 kcal/mol; Ea = 41.4 ± 0.7 kcal/mol

CN(C(O)[C:2](=O)[S:3]CF)[PH2:1]>>CN(C(O)[CH:2]=O)[PH:1][S:3]CF
broken P1–H4, C2–S3; formed P1–S3, C2–H4
energy change -6.0 ± 0.7 kcal/mol; Ea = 50.6 ± 0.7 kcal/mol

CN(P)C([OH:1])[C:2](SCF)=[O:3]>>CN(P)[C@H]1[O:1][C@@:2]1(SCF)[OH:3]
broken O1–H4; formed O1–C2, O3–H4
energy change 26.1 ± 0.7 kcal/mol; Ea = 55.1 ± 0.7 kcal/mol